[1,4] hydrogen shift: 10 computed examples (gas phase, no zero-point energy; closed-shell steps only; from a machine-learned potential)

barrier, reaction energy in eV
OC(O)=C=CCS>>OC(=[OH+])/C=C/C[S-]  0.92 ± 0.02  0.71 ± 0.09
C=C(N)N(O)CNC>>CNC/[N+]([O-])=C(/C)N  1.07 ± 0.02  -0.22 ± 0.02
C=C(N)[BH2-]/[NH+]=C/CN=N>>CC(=[NH2+])[BH2-]/N=C/CN=N  1.12 ± 0.03  -0.19 ± 0.03
CC(N=S)C(=N)N>>CC([NH+]=S)C(=N)[NH-]  1.58 ± 0.09  1.26 ± 0.09
CCO/C=C(/C=C=O)NS>>CCOC/C(C=C=O)=[NH+]/[S-]  2.19 ± 0.03  -0.24 ± 0.03
CCOC#COCCl>>C/C=[O+]\[C-]=C\OCCl  2.32 ± 0.02  1.02 ± 0.03
CO/C(C)=C(/N)C[SiH2]C>>COC(C)C(=[NH2+])C[SiH-]C  2.43 ± 0.03  1.48 ± 0.03
CN1N[C@@H]2S[C@@H]2C1=C=O>>C[N+]1=N[C@@H]2S[C@@H]2/C1=C\[O-]  2.85 ± 0.03  -0.74 ± 0.03
C[C@@H]1C=N[C@H](C)[C@]1(O)Cl>>C[C@@H]1C=[NH+][C@H](C)[C@]1([O-])Cl  3.31 ± 0.03  1.43 ± 0.03
C=C1SC(C)CC1=N>>CC1=[S+]C(C)C=C1[NH-]  3.97 ± 0.09  1.59 ± 0.09